[R]C=[N+](C)[O-] ([1,2] shift of a group): calculated barriers for 18 substituents R (gas phase, no zero-point energy; closed-shell steps only; lowest routes found; machine-learned potential)

R = benzyl: C/[N+]([O-])=C/Cc1ccccc1 → CO/N=C\Cc1ccccc1

| R | barrier (kcal/mol) | reaction energy (kcal/mol) |
|---|---|---|
| methylthio | 70.5 ± 0.5 | -3.2 ± 0.4 |
| trifluoromethoxy | 71.1 ± 0.7 | -4.8 ± 0.6 |
| methoxy | 72.2 ± 0.4 | -3.7 ± 0.4 |
| trifluoromethyl | 72.6 ± 0.6 | -1.2 ± 0.6 |
| difluoromethyl | 73.1 ± 0.5 | -0.2 ± 0.5 |
| silyl | 73.3 ± 0.4 | 1.6 ± 0.4 |
| cyclopropyl | 73.5 ± 0.6 | -1.5 ± 0.5 |
| cyanomethyl | 73.9 ± 0.5 | -0.5 ± 0.5 |
| vinyl | 74.1 ± 0.4 | 0.4 ± 0.4 |
| trimethylsilyl | 74.2 ± 0.6 | 1.9 ± 0.6 |
| methyl | 74.3 ± 0.4 | -0.4 ± 0.4 |
| ethyl | 74.5 ± 0.5 | -0.2 ± 0.4 |
| tert-butyl | 74.6 ± 0.6 | 0.5 ± 0.6 |
| isopropyl | 74.6 ± 0.6 | -0.2 ± 0.5 |
| benzyl | 74.8 ± 0.8 | 0.0 ± 0.8 |
| 4-methoxyphenyl | 74.9 ± 0.9 | 1.7 ± 0.8 |
| H | 75.4 ± 0.3 | -1.8 ± 0.3 |
| carboxymethyl | 76.0 ± 0.6 | 2.5 ± 0.6 |